Calculated barriers (gas phase, electronic energies; closed-shell steps only; from a machine-learned potential)

CC[C@@H]1[C@H](SN)[C@]1(C)C=N

| product | barrier (kcal/mol) | kind |
|---|---|---|
| C/C=C\C(SN)/C(C)=C\N | 44.7 ± 0.7 |  |
| C/C=C\C(SN)/C(C)=C/N | 63.4 ± 0.7 |  |
| CCC[C@H](SN)[C@]1(C)C=N1 | 93.8 ± 2.1 |  |

C/N=N/C#CC1CS1

| product | barrier (kcal/mol) | kind |
|---|---|---|
| CN=[N+]=C=C=CC[S-] | 42.8 ± 2.1 | ring opening |
| C=C(S)C#C/N=N/C | 61.6 ± 2.1 |  |
| C=NNC#CC1CS1 | 65.5 ± 0.6 | [1,3] hydrogen shift |
| CNN=C=C=C1CS1 | 66.6 ± 0.6 | [1,5] hydrogen shift |

NC1=NOC=NCC1

| product | barrier (kcal/mol) | kind |
|---|---|---|
| NC1=NN(C=O)CC1 | 40.9 ± 2.1 | [1,3] shift of a group |
| N=C1CCN=CON1 | 49.7 ± 0.6 | [1,3] hydrogen shift |
| C=NC1ON1C(=C)N | 49.9 ± 0.6 | [3,3] sigmatropic shift |
| NC1=CCNC2ON12 | 63.2 ± 0.6 |  |
| NC1(N=O)C=NCC1 | 67.8 ± 0.6 | [1,3] shift of a group |
| N[C@@H]1CC=N[C@@H]2ON12 | 76.2 ± 0.6 |  |
| C=NC/C=C(/N)N=O | 80.1 ± 0.6 |  |
| CC/N=C\ON=C=N | 104.8 ± 0.6 |  |

C[C@@H]1C=CCC[C@@H]1O

| product | barrier (kcal/mol) | kind |
|---|---|---|
| C/C=C/CCCC=O | 59.7 ± 0.3 |  |
| CC1C=CCC=C1.O | 70.7 ± 0.3 | loss of water |
| C[C@@H]1C[C@H]2CC[C@@H]1O2 | 75.5 ± 0.3 |  |
| C.OC1C=CC=CC1 | 82.1 ± 0.3 | loss of methane |
| CC/C=C\CCC=O | 89.0 ± 0.3 |  |
| CC/C=C\C(C)C=O | 89.3 ± 0.3 |  |

C=C(S)/C(Cl)=C/CCC

| product | barrier (kcal/mol) | kind |
|---|---|---|
| CCCC1CC(S)=C1Cl | 37.4 ± 0.6 | ring closure (ring of 4) |
| CCCC/C(Cl)=C1/CS1 | 43.9 ± 0.6 |  |
| CCC/C=C(\Cl)C(C)=S | 52.8 ± 0.6 | [1,3] hydrogen shift |
| C=C1S[C@@H](CCC)[C@@H]1Cl | 60.3 ± 2.1 |  |

C=C/C=C(\O)C(=C)CC

| product | barrier (kcal/mol) | kind |
|---|---|---|
| C=C(CC)C(=O)/C=C\C | 25.1 ± 0.4 | [1,5] hydrogen shift |